Isomers by computed energy, kJ/mol (electronic energies, gas phase; best shapes found; machine-learned potential, ±2 kJ/mol)

C[C@H](C=C=S)[C@@H](O)S  0
CC(=C=CS)C(O)S  45
C[C@H](C1=CS1)[C@@H](O)S  108

O/N=C1/C=NCC1F  0
O=NC1=CNCC1F  51
ONC1=CN=CC1F  73
[C-]#[N+]CC(F)/C=N\O  81
O=N[C@H]1C=NC[C@H]1F  87
O/N=C1/[C]NCC1F  143
ONC1=C=NCC1F  276

[C-]#[N+]CNC(C)=O  0
CC(=O)/N=C/C=N  8
CC1=N[C@H]2N[C@H]2O1  46
CC(=O)NC1C=N1  69
C=C1N[C@H]2N[C@H]2O1  111
[CH]/N=C\NC(C)=O  127
CC(=N)OC1C=N1  141
C=C(O)NC1C=N1  178

CN[C@H]1OC[C@H](O)C1=O  0
C/N=C(OC)/C(O)=C\O  46
CNC(OC)C(=O)C=O  55